Calculated reaction energies (gas phase, no zero-point energy; relative to the pair in contact; products in contact; ±0.02 eV)

Reactions of C#CC(=C)C.O=N[O-]

| product | reaction energy (eV) |
|---|---|
| [CH-]=C(ON=O)C(=C)C | 1.18 |
| C#C.C=C=C.O=N[O-] | 1.52 |


Reactions of C#CC(F)F.O=N[O-]

| product | reaction energy (eV) |
|---|---|
| O=NO/C=[C-]\C(F)F | 0.68 |
| O=NO/C=[C-]/C(F)F | 0.68 |
| C#CC(F)ON=O.[F-] | 0.75 |


Reactions of C#CS(C)=O.O=N[O-]

| product | reaction energy (eV) |
|---|---|
| CS([O-])=C=CON=O | 0.02 |
| [CH-]=C(ON=O)S(C)=O | 0.72 |
| C#CS[O-].CON=O | 0.35 |